[1,2] hydrogen shift: 12 computed examples (gas phase, no zero-point energy; closed-shell steps only)

barrier in kJ/mol
FC(F)(F)O/C=C\S → FC(F)(F)O[C]CS: 267 ± 2
CN1C=C(C#N)OC(F)C1=O → CN1[C][C@H](C#N)O[C@H](F)C1=O: 285 ± 3
C=NC(C)/C(C)=C/C → C=[NH+][C-](C)/C(C)=C/C: 293 ± 2
O/C=C1/C=CSC1 → O/C=C1/C[C]SC1: 269 ± 2
CC[C@H]1C(Br)=NC[C@@H](Cl)N1N → CCC1=C(Br)[N-]CC(Cl)[NH+]1N: 303 ± 3
CCOCCN1CN1 → CCOCC[NH+]1[CH-]N1: 304 ± 2
CCCN1CC1CC → CCC[NH+]1[CH-]C1CC: 275 ± 2
S/C=C\S → S[C]CS: 269 ± 1
CCC1=[C-][NH+]=NC1 → CCC1=CN=NC1: 193 ± 2
ON1C[C@H](S)[C@H]1F → [O-][NH+]1CC(S)C1F: 221 ± 2
FC(F)(F)O/C=C\S → FC(F)(F)OC[C]S: 263 ± 2
C/C(N)=C(/S)C(C)O → CC(=[NH2+])[C@H]([S-])[C@@H](C)O: 143 ± 2